Computed reactions, easiest found (electronic energies, gas phase; products apart, ions in contact)

Reactant: C=C(C)C1=CCNCN1
Product: C=CC(=N)C(=C)C.C=N
Reaction energy: 133 ± 3 kJ/mol
Barrier: 200 ± 3 kJ/mol

Reactant: C=C(C)C1=CCNCN1
Product: C=N/C(=C\CN)C(=C)C
Reaction energy: 71 ± 3 kJ/mol
Barrier: 241 ± 3 kJ/mol

Reactant: C=C(C)C1=CCNCN1
Product: C=NCCC(=N)C(=C)C
Reaction energy: 48 ± 3 kJ/mol
Barrier: 267 ± 3 kJ/mol

Reactant: C=C(C)C1=CCNCN1
Product: C=CC(NC=N)C(=C)C
Reaction energy: 35 ± 3 kJ/mol
Barrier: 337 ± 3 kJ/mol

---

Reactant: N#CC(=O)[C@H](F)[C@](N)(O)F
Product: F.N#CC(=O)C(F)C(N)=O
Reaction energy: -5 ± 3 kJ/mol
Barrier: 116 ± 3 kJ/mol

Reactant: N#CC(=O)[C@H](F)[C@](N)(O)F
Product: N#C/C(O)=C\F.NC(=O)F
Reaction energy: 23 ± 3 kJ/mol
Barrier: 138 ± 3 kJ/mol

Reactant: N#CC(=O)[C@H](F)[C@](N)(O)F
Product: N.N#CC(=O)C(F)C(=O)F
Reaction energy: 56 ± 3 kJ/mol
Barrier: 165 ± 3 kJ/mol

Reactant: N#CC(=O)[C@H](F)[C@](N)(O)F
Product: F.N#CC(=O)C(F)C(=N)O
Reaction energy: 48 ± 3 kJ/mol
Barrier: 181 ± 3 kJ/mol

Reactant: N#CC(=O)[C@H](F)[C@](N)(O)F
Product: N#C/C(O)=C\F.N=C(O)F
Reaction energy: 99 ± 3 kJ/mol
Barrier: 182 ± 3 kJ/mol

Reactant: N#CC(=O)[C@H](F)[C@](N)(O)F
Product: N#C[C@@]1(O)O[C@](N)(F)[C@H]1F
Reaction energy: 48 ± 3 kJ/mol
Barrier: 236 ± 3 kJ/mol

Reactant: N#CC(=O)[C@H](F)[C@](N)(O)F
Product: N#C[C@@]1(O)N[C@@](O)(F)[C@H]1F
Reaction energy: 52 ± 3 kJ/mol
Barrier: 237 ± 3 kJ/mol

---

Reactant: C=C(C)CCC[SiH](N)N
Product: CC1CCC[Si](N)(N)C1
Reaction energy: -112 ± 3 kJ/mol
Barrier: 225 ± 3 kJ/mol

Reactant: C=C(C)CCC[SiH](N)N
Product: C=CCC(=C)C.N[SiH2]N
Reaction energy: 133 ± 3 kJ/mol
Barrier: 333 ± 3 kJ/mol

Reactant: C=C(C)CCC[SiH](N)N
Product: C[C@H]1C[C@H]1CC[SiH](N)N
Reaction energy: 33 ± 3 kJ/mol
Barrier: 334 ± 9 kJ/mol

Reactant: C=C(C)CCC[SiH](N)N
Product: C.C#CCCC[SiH](N)N
Reaction energy: 139 ± 3 kJ/mol
Barrier: 489 ± 3 kJ/mol

---

Reactant: COC/[O+]=C/C1CO1
Product: C=[O+]COCC1CO1
Reaction energy: 54 ± 1 kJ/mol
Barrier: 126 ± 1 kJ/mol

Reactant: COC/[O+]=C/C1CO1
Product: C/[O+]=C/C1CO1.C=O
Reaction energy: 17 ± 1 kJ/mol
Barrier: 243 ± 2 kJ/mol

Reactant: COC/[O+]=C/C1CO1
Product: C=O.C[O+]1CC1C=O
Reaction energy: 68 ± 1 kJ/mol
Barrier: 275 ± 1 kJ/mol

---

Reactant: C=C(CC(C)(C)N)OCC
Product: C=C.CC(=O)CC(C)(C)N
Reaction energy: 29 ± 3 kJ/mol
Barrier: 216 ± 3 kJ/mol

Reactant: C=C(CC(C)(C)N)OCC
Product: C=C(C)OCC.CC(C)=N
Reaction energy: 65 ± 3 kJ/mol
Barrier: 401 ± 3 kJ/mol

Reactant: C=C(CC(C)(C)N)OCC
Product: CCOC1CNC(C)(C)C1
Reaction energy: -18 ± 3 kJ/mol
Barrier: 464 ± 3 kJ/mol

---

Reactant: C=C(C)C(C)(OC)C(N)=O
Product: C=O.CC(C)=C(C)C(N)=O
Reaction energy: 49 ± 3 kJ/mol
Barrier: 198 ± 3 kJ/mol

Reactant: C=C(C)C(C)(OC)C(N)=O
Product: C=C(C)C(C)(OC)C(=N)O
Reaction energy: 58 ± 3 kJ/mol
Barrier: 199 ± 3 kJ/mol

Reactant: C=C(C)C(C)(OC)C(N)=O
Product: COC(C)=C(C)C.N=C=O
Reaction energy: 68 ± 3 kJ/mol
Barrier: 247 ± 3 kJ/mol

Reactant: C=C(C)C(C)(OC)C(N)=O
Product: C=C1C[C@](N)(O)[C@@]1(C)OC
Reaction energy: 120 ± 3 kJ/mol
Barrier: 280 ± 3 kJ/mol

Reactant: C=C(C)C(C)(OC)C(N)=O
Product: CO[C@]1(C)C(=N)OC[C@H]1C
Reaction energy: 28 ± 3 kJ/mol
Barrier: 390 ± 9 kJ/mol